Calculated relative energies of isomers, kcal/mol (electronic energies, gas phase; best shapes found; machine-learned potential, ±0.6 kcal/mol)

C=C=C(F)C(C=O)CC  0.0
C#C/C(F)=C(/CC)CO  6.7
C#C/C(F)=C(\CC)CO  7.1
C=C=C(F)/C(=C/C)CO  7.8
C=C=C(F)/C(=C\C)CO  9.1
C=C=C(F)C1(CC)CO1  19.6

NC(=O)C1C=NN=N1  0.0
[N-]=[N+]=N/C=C/C(N)=O  4.4
[N-]=[N+]=N/C=C/C(=N)O  15.5
N=NN=C=CC(N)=O  30.9